Isomers by computed energy, kcal/mol (gas phase, electronic energies; best shapes found)

[SiH3]N1C=C(CP)C1 < [C-]#[N+]CC([SiH3])CP < [SiH3]PCC1C=NC1 < C=N/C([SiH3])=C/CP < [SiH3]C1=NCC1CP < [SiH3][C@@]12NC[C@@H]1CP2 < [SiH2]=C1NCC1CP
0.0, 0.4 ± 0.5, 1.1 ± 0.5, 1.5 ± 0.5, 5.7 ± 0.5, 7.4 ± 0.5, 25.7 ± 0.5

C[C@H]1OCC[C@@]1(C)C=O < C=C[C@@](C)(C=O)[C@@H](C)O < C=C[C@]1(C)[C@@H](C)O[C@@H]1O
0.0, 8.8 ± 0.4, 19.7 ± 0.4

CC(C)(C)CC(=O)O[O-] < CC(C)(C)/C=C(\[O-])OO < CC(C)(C)CC1([O-])OO1 < CC(C)(C)/C=C(\[O-])[OH+][O-]
0.0, 2.2 ± 0.4, 2.6 ± 0.4, 37.6 ± 0.4

CC(=O)N1SC=CC1F < C#CC(F)N(S)C(C)=O < C/C(=N\S)OC=C=CF < C/C(=N/S)OC=C=CF < CC1OC=C=C(F)N1S
0.0, 38.1 ± 0.7, 56.6 ± 0.7, 58.2 ± 0.7, 71.1 ± 0.7

N=C1CCCC(F)(CF)NO1 < C=CC(F)(CF)NOC(C)=N < C=CC(F)(CF)NOC(=C)N < C=CC(F)(CF)[N-]OC(C)=[NH2+]
0.0, 12.3 ± 0.8, 25.2 ± 0.8, 34.2 ± 0.8

C[C@@H]1/C(=C/N)CO[C@H]1C=O < CC(=C\C=O)/C(=C/N)CO < C/C(=C\C=O)C(C=N)CO < C/C(C=C=O)=C(/CN)CO
0.0, 0.4 ± 0.7, 3.4 ± 0.7, 11.4 ± 0.7